[R]C=C[N+](=O)[O-] with hydrogen bromide (addition): calculated barriers for 5 substituents R (gas phase, no zero-point energy; relative to separate molecules; lowest routes found; machine-learned potential, ±0.7 kcal/mol)

R = ethynyl: Br.C#C/C=C/[N+](=O)[O-] → C#CCC(Br)[N+](=O)[O-]

barrier relative to R = H, reaction energy (kcal/mol)
H: 0.0, -19.3
aminomethyl: 0.3, -16.9
cyanomethyl: 3.2, -18.1
fluoromethyl: 3.5, -18.2
ethynyl: 4.7, -15.2
(R = H: 44.5 kcal/mol)